Lowest calculated barriers found (electronic energies, gas phase; reactants and products apart; machine-learned potential, ±0.6 kcal/mol)

reaction, barrier, reaction energy (kcal/mol)
Cl.N#Cc1cccs1>>N=C(Cl)c1cccs1,36.1,-6.4
Cl.N#Cc1cccs1>>N#C[C@H]1C=C[C@H](Cl)S1,43.3,+8.8
Cl.N#Cc1cccs1>>N#CC1=CC(Cl)CS1,43.5,+4.0
Cl.N#Cc1cccs1>>N#C[C@H]1SC=C[C@@H]1Cl,44.7,+6.8
Cl.N#Cc1cccs1>>N#CC1=CCC(Cl)S1,45.4,+4.7
Cl.N#Cc1cccs1>>N#CC1(Cl)CC=CS1,49.6,+11.1
Cl.N#Cc1cccs1>>Cl/N=C\c1cccs1,82.8,+21.8
C=C/C=C/OC.N#CCl>>COC1C=CCC(Cl)=N1,21.4,-35.5
C=C/C=C/OC.N#CCl>>COC1C=CCN=C1Cl,28.0,-29.0
C=C/C=C/OC.N#CCl>>C=C=CC(/N=C/Cl)OC,50.3,+2.4
BrC=C1CCC1.CC(CF)N=O>>C/C(CF)=N\OC(Br)C1CCC1,30.7,-37.9
O=C(Cl)[C@]12C[C@H]1[C@H]2F>>C=C(/C=C/F)C(=O)Cl,39.8,-18.4
O=C(Cl)[C@]12C[C@H]1[C@H]2F>>O=C=C(Cl)C/C=C/F,44.7,-0.1
O=C(Cl)[C@]12C[C@H]1[C@H]2F>>C=C/C(=C\F)C(=O)Cl,48.6,-20.3
O=C(Cl)[C@]12C[C@H]1[C@H]2F>>F[C@H]1OC(Cl)=C2C[C@@H]21,50.9,+29.8
O=C(Cl)[C@]12C[C@H]1[C@H]2F>>O=C=C1C[C@@H](Cl)[C@H]1F,62.5,-2.5
CC(C)(C)C#N.[SiH4]>>CC(C)(C)/C=N/[SiH3],49.9,-19.3
CC(C)(C)C#N.[SiH4]>>CC(C)(C)C(=N)[SiH3],66.4,-6.1
CC(C)(C)C#N.[SiH4]>>CC(C)(C#N)C[SiH3].[H][H],83.8,+8.1
C=P(C)(C)C.N#CCF>>CP1(C)(C)CC(CF)=N1,5.7,-13.7
C=P(C)(C)C.N#CCF>>C=P(C)(C)CC(=N)CF,13.3,-11.5
C=P(C)(C)C.N#CCF>>CP(C)(C)(F)CCC#N,38.6,-55.1
C=P(C)(C)C.N#CCF>>C[PH]1(C)CN=C(CF)C1,57.8,-4.1
C=C(C)[C@H](CS)C[C@@H](C)O>>C=S.CC(C)=CCC(C)O,37.6,+25.2
C=C(C)[C@H](CS)C[C@@H](C)O>>C[C@@H]1C[C@@H](CS)C(C)(C)O1,53.8,-13.6
C=C(C)[C@H](CS)C[C@@H](C)O>>C=C(C)C(/C=C\C)CS.O,71.6,+15.0
C=C(C)[C@H](CS)C[C@@H](C)O>>C[C@H]1CO[C@H](C)C[C@H]1CS,71.8,-10.9
C=C(C)[C@H](CS)C[C@@H](C)O>>C=CCC(CS)C(=C)C.O,73.2,+16.0
C=C(C)[C@H](CS)C[C@@H](C)O>>C=C(C)C(=C)CC(C)O.S,76.3,+16.3
N#CC(F)(F)F.P>>N=C(P)C(F)(F)F,48.5,-16.6